Easiest reactions found, calculated (gas phase, electronic energies; products apart; closed-shell steps only; ±4 kJ/mol)

{"reactant": "O=C(CCl)CC(=O)c1ccco1", "reactions_kj_mol": [{"product": "O=C(/C=C(/O)CCl)c1ccco1", "barrier": 263, "reaction_energy": 17, "type": "[1,3] hydrogen shift"}, {"product": "CCl.O=C=CC(=O)c1ccco1", "barrier": 376, "reaction_energy": 85, "type": "loss of chloromethane"}, {"product": "O=C1CC(=O)[C@@H](Cl)[C@H]2C=C[C@H]1O2", "barrier": 377, "reaction_energy": 233}, {"product": "CC(=O)c1ccco1.O=C=CCl", "barrier": 393, "reaction_energy": 141}]}